Loss of carbon monoxide, calculated barrier and reaction energy (electronic energies, gas phase; products apart; closed-shell steps only)

(barrier, reaction energy; kcal/mol)
- CC(CBO)CC(O)=C=O → CC(CBO)CC=O.[C-]#[O+]: 56.9 ± 0.7, -18.7 ± 0.7
- O=COC1=CCO1 → OC1=CCO1.[C-]#[O+]: 57.3 ± 0.3, 4.4 ± 0.3
- COC(=N)SC(=O)CN → COC(=N)SCN.[C-]#[O+]: 71.0 ± 0.7, 9.7 ± 0.6
- N[C@@H]1CCO[C@@]1(S)C=O → NC([C]S)CCO.[C-]#[O+]: 73.9 ± 0.7, 57.9 ± 0.6
- CCC#CCC(=O)Cl → CCC#CCCl.[C-]#[O+]: 81.9 ± 0.6, 12.3 ± 0.6
- O=C(F)CC1=CCOC1 → FCC1=CCOC1.[C-]#[O+]: 91.7 ± 0.6, 21.0 ± 0.6
- N[C@@H]1C[C@H](C#CC=C=O)S1 → C=C=C=C1CC(N)S1.[C-]#[O+]: 98.7 ± 0.7, 6.1 ± 0.7